Addition, calculated barrier and reaction energy (gas phase, electronic energies; relative to separate molecules; closed-shell steps only; from a machine-learned potential, ±0.04 eV)

barrier, reaction energy in eV
CC1=CN(Br)N1C.CS/C(S)=C/Cl>>CSC(=S)[C@@H](Cl)[C@@H]1[C@@H](C)N(C)N1Br  0.99  -1.64
C=CC[SiH2]C.CC(CN)SO>>C[SiH2]C[C@@H](C)OS[C@H](C)CN  2.18  -0.66
C/C(F)=C/N.CC#CC(=N)Cl>>C=C(F)[C@@H](N)[C@@](N)(Cl)C#CC  1.57  -0.62
CC1=CN(N)C1.NC(=C=O)NO>>CC1=CN(N)[C@@H]1[C@@](N)(C=O)NO  1.77  -1.56
CP/C=C(\C)S.SC1COCN1>>CPC[C@@](C)(S)N1COC[C@@H]1S  2.37  -0.66
C=NCC(=C)O.NC1OC=C1O>>C=NCC(=O)C[C@@]1(O)CO[C@@H]1N  1.36  -1.87